Lowest calculated barriers found (gas phase, electronic energies; products apart; closed-shell steps only)

From CNC/N=C(\C)O

| product | barrier (kcal/mol) | reaction energy (kcal/mol) | kind |
|---|---|---|---|
| CNCNC(C)=O | 32.7 ± 0.5 | -13.3 ± 0.5 | [1,3] hydrogen shift |
| C=NC(C)(O)NC | 56.7 ± 0.5 | 7.5 ± 0.5 | [1,3] shift of a group |
| C=NC.CC(=N)O | 61.7 ± 0.5 | 14.0 ± 0.5 |  |
| C.CNCN=C=O | 85.2 ± 0.5 | 2.0 ± 0.5 | loss of methane |

From CC[C@@H](Br)[C@@H](C)Cl

| product | barrier (kcal/mol) | reaction energy (kcal/mol) | kind |
|---|---|---|---|
| Br.C/C=C\C(C)Cl | 56.7 ± 0.5 | 22.5 ± 0.5 | loss of hydrogen bromide |
| Br.CC/C=C(\C)Cl | 57.1 ± 0.5 | 21.9 ± 0.6 | loss of hydrogen bromide |
| C/C=C(/Br)CC.Cl | 61.5 ± 0.5 | 20.5 ± 0.5 | loss of hydrogen chloride |
| C=CC(Br)CC.Cl | 62.4 ± 0.5 | 21.2 ± 0.5 | loss of hydrogen chloride |

From O=C1CCN=C1O

| product | barrier (kcal/mol) | reaction energy (kcal/mol) | kind |
|---|---|---|---|
| O=C1CCNC1=O | 44.2 ± 0.5 | -7.4 ± 0.5 | [1,3] hydrogen shift |
| OC1=CCN=C1O | 77.2 ± 0.5 | 5.0 ± 0.5 | [1,3] hydrogen shift |
| [O-]C1=C(O)[NH+]=CC1 | 77.2 ± 0.5 | 34.1 ± 0.6 | [1,2] hydrogen shift |
| O=C=CC/N=C/O | 82.0 ± 0.5 | 23.7 ± 0.5 |  |
| O=C=NCCC=O | 85.9 ± 0.6 | 1.6 ± 0.5 |  |
| C=C/N=C(/O)C=O | 91.6 ± 0.5 | 24.1 ± 0.5 |  |
| C/C=N\C(O)=C=O | 103.2 ± 0.6 | 42.2 ± 0.5 |  |

From C=CC(=S)COCCC

| product | barrier (kcal/mol) | reaction energy (kcal/mol) | kind |
|---|---|---|---|
| C=CC(=C)S.CCC=O | 41.6 ± 0.6 | 4.8 ± 0.6 |  |
| C=C/C(S)=C\OCCC | 55.9 ± 0.6 | -2.5 ± 0.6 | [1,3] hydrogen shift |
| C=C[C@@]1(S)COC[C@H]1C | 58.7 ± 2.1 | -11.7 ± 0.6 |  |
| C=C=C(S)COCCC | 63.5 ± 0.7 | 15.4 ± 0.6 | [1,3] hydrogen shift |
| C=CC.C=CC(=S)CO | 72.4 ± 0.6 | 12.5 ± 0.6 | loss of propene |